Easiest reactions found, calculated (electronic energies, gas phase; products apart)

CC(=O)N1NC1F

| product | barrier (eV) | reaction energy (eV) |
|---|---|---|
| CC1=NC(F)NO1 | 1.87 ± 0.09 | -0.31 ± 0.02 |
| CN=C=O.N=CF | 2.18 ± 0.02 | -1.03 ± 0.02 |
| CC(=O)N1C=N1.F | 2.86 ± 0.02 | 1.25 ± 0.02 |
| C=C(O)N1NC1F | 3.27 ± 0.02 | 0.79 ± 0.02 |